Calculated reactions (electronic energies, gas phase; relative to separate molecules; closed-shell steps only; machine-learned potential)

CSC1(F)CC1=O
1. CSC1=CC1=O.F; barrier 57 ± 1 kcal/mol
2. C=S.OC1=C(F)C1; barrier 66 ± 1 kcal/mol
3. CS/C(F)=C/C=O; barrier 76 ± 1 kcal/mol
4. CSC1(F)C=C1O; barrier 83 ± 1 kcal/mol


CS(=O)(=O)CCC(F)F
1. C=S(=O)(O)CCC(F)F; barrier 63 ± 1 kcal/mol
2. CS(=O)(O)=CCC(F)F; barrier 63 ± 1 kcal/mol
3. CS(=O)(=O)C/C=C\F.F; barrier 71 ± 1 kcal/mol
4. F.O=S1(=O)CCC(F)C1; barrier 96 ± 1 kcal/mol
5. C=S(C)(=O)OCC(F)F; barrier 99 ± 1 kcal/mol
6. C=C(F)F.C=S(C)(=O)O; barrier 108 ± 1 kcal/mol


C=CC(F)CCCO
1. C/C=C\F.C=CCO; barrier 61 ± 1 kcal/mol
2. C/C=C/F.C=CCO; barrier 62 ± 1 kcal/mol
3. C=CCC(F)C=C.O; barrier 71 ± 1 kcal/mol
4. C=C=CCCCO.F; barrier 74 ± 1 kcal/mol
5. C=CC(F)CC.C=O; barrier 94 ± 1 kcal/mol
6. C[C@H]1[C@@H](CO)C[C@H]1F; barrier 99 ± 1 kcal/mol


CC(=S)N1N=CN=N1.CC1=C(Cl)C1=S
1. CC1=C2SS[C@](C)(n3ncnn3)[C@]12Cl; barrier 14 ± 1 kcal/mol
2. C=C(S[C@]1(C)C(=S)[C@H]1Cl)n1ncnn1; barrier 26 ± 1 kcal/mol
3. CC(=S)n1nnc(S[C]/C(C)=C/Cl)n1; barrier 52 ± 1 kcal/mol


CC1=C(C)C(CO)=NCC1
1. CC1=C(CO)N=CCC1C; barrier 47 ± 1 kcal/mol
2. C=N/C(CO)=C(/C)C(=C)C; barrier 50 ± 1 kcal/mol
3. CC1=C(C)/C(=C\O)NCC1; barrier 67 ± 1 kcal/mol
4. CC1=CCN2[C@H](CO)[C@@]12C; barrier 79 ± 1 kcal/mol
5. C=O.CC1=C(C)CCN=C1; barrier 102 ± 1 kcal/mol


C#CC(CC)=C1CC1
1. C=C=C(CC)C1=CC1; barrier 59 ± 1 kcal/mol
2. C#CC1(C2CC2)CC1; barrier 72 ± 2 kcal/mol


CCC([SiH3])(CO)[SiH2]C
1. C=C(CC)[SiH2]C.O[SiH3]; barrier 38 ± 1 kcal/mol
2. CC/C(CO)=[SiH]/C.[SiH4]; barrier 64 ± 1 kcal/mol
3. CCC(=[SiH2])CO.C[SiH3]; barrier 67 ± 1 kcal/mol
4. CC[C@]1([SiH3])C[Si@@H]1C.O; barrier 78 ± 1 kcal/mol
5. C=O.CCC([SiH3])[SiH2]C; barrier 83 ± 1 kcal/mol


C=C(C(Cl)=C=O)C(C)(Cl)CC
1. C=C(CC)C(=C)C(Cl)=C=O.Cl; barrier 53 ± 1 kcal/mol
2. C=C1[C@H](Cl)C(=O)CC[C@@]1(C)Cl; barrier 56 ± 1 kcal/mol
3. C=C1[C@](C)(Cl)C(=O)C[C@@]1(C)Cl; barrier 76 ± 1 kcal/mol